Computed reactions, easiest found (gas phase, electronic energies; relative to separate molecules; products in contact; closed-shell steps only; machine-learned potential)

From CCCC=O.[CH2-][S+](C)C

| product | reaction energy (kJ/mol) | barrier (kJ/mol) |
|---|---|---|
| CC/C=C/[O-].C[S+](C)C | -7 ± 3 | 64 ± 3 |

---

From C=C(C)/N=C1/C=NN1

| product | reaction energy (kJ/mol) | barrier (kJ/mol) |
|---|---|---|
| CC(C)=NC(=N)C#N | -211 ± 2 | 131 ± 9 |

---

From C=C(C)CN1NN1.CCCP(C)Cl

| product | reaction energy (kJ/mol) | barrier (kJ/mol) |
|---|---|---|
| CC(CCCCP(C)Cl)CN1NN1 | -88 ± 4 | 405 ± 4 |

---

From CC1(N)NP1.CNN1C=CC1

| product | reaction energy (kJ/mol) | barrier (kJ/mol) |
|---|---|---|
| CNN1CC[C@H]1N1P[C@]1(C)N | -125 ± 3 | 174 ± 3 |